Lowest calculated barriers found (gas phase, electronic energies; reactants and products apart; closed-shell steps only)

{
  "reactant": "BrSC1CN1.N=CC(=O)F",
  "reactions_kcal_mol": [
    {
      "product": "F.N=CC(=O)N1CC1SBr",
      "barrier": 19.2,
      "reaction_energy": -4.8,
      "error": 0.7
    },
    {
      "product": "N=C[C@@](O)(F)N1C[C@@H]1SBr",
      "barrier": 33.9,
      "reaction_energy": -9.5,
      "error": 0.7,
      "type": "addition"
    },
    {
      "product": "[O-]/C(F)=C\\[NH2+][C@@H]1N[C@@H]1SBr",
      "barrier": 43.5,
      "reaction_energy": 11.5,
      "error": 0.7,
      "type": "addition"
    },
    {
      "product": "O/C(F)=C\\N[S+](Br)[C-]1CN1",
      "barrier": 61.7,
      "reaction_energy": 45.8,
      "error": 2.1,
      "type": "addition"
    }
  ]
}

{
  "reactant": "CNC.CP(C)C#N",
  "reactions_kcal_mol": [
    {
      "product": "C#N.CN(C)P(C)C",
      "barrier": 35.9,
      "reaction_energy": 2.8,
      "error": 0.6
    }
  ]
}

{
  "reactant": "CC#CC#N.O",
  "reactions_kcal_mol": [
    {
      "product": "C/C(O)=C\\C#N",
      "barrier": 47.6,
      "reaction_energy": -32.2,
      "error": 0.4,
      "type": "addition"
    },
    {
      "product": "CC(O)=C=C=N",
      "barrier": 56.5,
      "reaction_energy": 4.8,
      "error": 0.4,
      "type": "addition"
    },
    {
      "product": "C/C=C(/O)C#N",
      "barrier": 58.3,
      "reaction_energy": -23.9,
      "error": 0.4,
      "type": "addition"
    },
    {
      "product": "CC#CC(=N)O",
      "barrier": 59.0,
      "reaction_energy": -7.3,
      "error": 0.4,
      "type": "addition"
    }
  ]
}

{
  "reactant": "CS.N#COC(F)(F)F",
  "reactions_kcal_mol": [
    {
      "product": "CSC(=N)OC(F)(F)F",
      "barrier": 40.1,
      "reaction_energy": -29.2,
      "error": 0.6,
      "type": "addition"
    },
    {
      "product": "C/N=C(\\S)OC(F)(F)F",
      "barrier": 74.3,
      "reaction_energy": -24.1,
      "error": 0.6
    }
  ]
}

{
  "reactant": "C=[N+](C)[O-].CC#CC#N",
  "reactions_kcal_mol": [
    {
      "product": "CC#CC1=NCN(C)O1",
      "barrier": 15.8,
      "reaction_energy": -20.4,
      "error": 0.6,
      "type": "[3+2] cycloaddition"
    }
  ]
}

{
  "reactant": "CC(C)(O)C=C=CN",
  "reactions_kcal_mol": [
    {
      "product": "CC1(C)OC1/C=C\\N",
      "barrier": 43.5,
      "reaction_energy": -7.8,
      "error": 0.6
    },
    {
      "product": "C#CCN.CC(C)=O",
      "barrier": 47.2,
      "reaction_energy": 15.3,
      "error": 0.6,
      "type": "loss of acetone"
    },
    {
      "product": "C#CCN.C=C(C)O",
      "barrier": 65.1,
      "reaction_energy": 26.4,
      "error": 0.6
    },
    {
      "product": "C=C(C)C=C=CN.O",
      "barrier": 71.1,
      "reaction_energy": 11.9,
      "error": 0.6,
      "type": "loss of water"
    },
    {
      "product": "CC(C)=C=C=CN.O",
      "barrier": 72.9,
      "reaction_energy": 18.4,
      "error": 0.6,
      "type": "loss of water"
    },
    {
      "product": "C=C=CN.CC(C)=O",
      "barrier": 81.6,
      "reaction_energy": 12.5,
      "error": 0.6,
      "type": "loss of acetone"
    },
    {
      "product": "C.CC(=O)C=C=CN",
      "barrier": 88.7,
      "reaction_energy": 6.2,
      "error": 0.6,
      "type": "loss of methane"
    }
  ]
}

{
  "reactant": "C=COC.N#CC(N)=O",
  "reactions_kcal_mol": [
    {
      "product": "COC(C)NC(=O)C#N",
      "barrier": 41.8,
      "reaction_energy": -23.1,
      "error": 0.6,
      "type": "addition"
    },
    {
      "product": "COC1CC(C(N)=O)=N1",
      "barrier": 46.2,
      "reaction_energy": -8.4,
      "error": 0.6,
      "type": "[2+2] cycloaddition"
    },
    {
      "product": "COCCOC(=N)C#N",
      "barrier": 50.2,
      "reaction_energy": 1.1,
      "error": 0.6,
      "type": "addition"
    },
    {
      "product": "COC1COC(N)=C=N1",
      "barrier": 63.3,
      "reaction_energy": 43.0,
      "error": 0.7,
      "type": "[4+2] cycloaddition"
    },
    {
      "product": "C=COC/N=C/C(N)=O",
      "barrier": 85.7,
      "reaction_energy": -12.2,
      "error": 2.1,
      "type": "addition"
    }
  ]
}

{
  "reactant": "C=CC(=C)C.CC(=O)NC#N",
  "reactions_kcal_mol": [
    {
      "product": "CC(=O)NC1=NCC(C)=CC1",
      "barrier": 30.1,
      "reaction_energy": -28.7,
      "error": 0.8,
      "type": "[4+2] cycloaddition"
    },
    {
      "product": "C=C(C)CCN=C=NC(C)=O",
      "barrier": 40.2,
      "reaction_energy": -9.2,
      "error": 0.8,
      "type": "addition"
    },
    {
      "product": "C=C(C)CCO/C(C)=N\\C#N",
      "barrier": 51.5,
      "reaction_energy": -3.1,
      "error": 0.8,
      "type": "addition"
    },
    {
      "product": "CC(C)=CCCC(=O)NC#N",
      "barrier": 55.1,
      "reaction_energy": -20.3,
      "error": 2.1,
      "type": "addition"
    }
  ]
}

{
  "reactant": "N[C@@H](Cl)[C@H]1CCOC1",
  "reactions_kcal_mol": [
    {
      "product": "Cl.N=CC1CCOC1",
      "barrier": 26.7,
      "reaction_energy": 18.8,
      "error": 0.6,
      "type": "loss of hydrogen chloride"
    },
    {
      "product": "N[C@@H]1COCC[C@@H]1Cl",
      "barrier": 56.7,
      "reaction_energy": -1.1,
      "error": 0.6
    },
    {
      "product": "Cl.N/C=C1/CCOC1",
      "barrier": 77.3,
      "reaction_energy": 20.1,
      "error": 0.6,
      "type": "loss of hydrogen chloride"
    },
    {
      "product": "Cl/C=C1/CCOC1.N",
      "barrier": 79.3,
      "reaction_energy": 20.2,
      "error": 0.6,
      "type": "loss of ammonia"
    },
    {
      "product": "C=C(CCO)C(N)Cl",
      "barrier": 83.8,
      "reaction_energy": 11.2,
      "error": 0.6
    },
    {
      "product": "C=C[C@@H](CO)[C@@H](N)Cl",
      "barrier": 84.9,
      "reaction_energy": 9.7,
      "error": 0.6
    }
  ]
}

{
  "reactant": "C=C(C)CS.CC/C(O)=N/C",
  "reactions_kcal_mol": [
    {
      "product": "CCC(=O)N(C)CC(C)CS",
      "barrier": 40.5,
      "reaction_energy": -30.6,
      "error": 0.8,
      "type": "addition"
    },
    {
      "product": "C=NC(O)(CC)C(C)(C)CS",
      "barrier": 41.6,
      "reaction_energy": -13.2,
      "error": 0.8,
      "type": "addition"
    },
    {
      "product": "C/C=C(\\O)N(C)C(C)(C)CS",
      "barrier": 43.3,
      "reaction_energy": -4.2,
      "error": 0.8,
      "type": "addition"
    },
    {
      "product": "C=C(CS)CN(C)C(O)CC",
      "barrier": 50.1,
      "reaction_energy": -1.7,
      "error": 0.8,
      "type": "addition"
    },
    {
      "product": "CC/C(=N/C)OCC(C)CS",
      "barrier": 57.6,
      "reaction_energy": -10.2,
      "error": 0.8,
      "type": "addition"
    }
  ]
}

{
  "reactant": "N#Cc1ccc(F)cc1.NO",
  "reactions_kcal_mol": [
    {
      "product": "N=C(ON)c1ccc(F)cc1",
      "barrier": 52.1,
      "reaction_energy": -11.2,
      "error": 0.8,
      "type": "addition"
    },
    {
      "product": "N#CC1=CCC(F)(NO)C=C1",
      "barrier": 56.5,
      "reaction_energy": 7.3,
      "error": 0.8,
      "type": "addition"
    },
    {
      "product": "N=C=C1C=CC(F)=CC1ON",
      "barrier": 75.7,
      "reaction_energy": 38.4,
      "error": 0.9,
      "type": "addition"
    }
  ]
}

{
  "reactant": "Cn1[c-][n+](C)cc1C1CO1",
  "reactions_kcal_mol": [
    {
      "product": "Cn1[c-][n+](C)cc1CC=O",
      "barrier": 46.5,
      "reaction_energy": -22.1,
      "error": 2.1
    },
    {
      "product": "Cc1ncc(C2CO2)n1C",
      "barrier": 59.0,
      "reaction_energy": -34.4,
      "error": 0.7,
      "type": "[1,2] shift of a group"
    },
    {
      "product": "CC(=O)c1c[n+](C)[c-]n1C",
      "barrier": 62.1,
      "reaction_energy": -32.6,
      "error": 2.2
    },
    {
      "product": "CN1[C]N(C)/C(=C/C=O)C1",
      "barrier": 70.3,
      "reaction_energy": -19.4,
      "error": 2.2
    },
    {
      "product": "[C-]#[N+][C@@](C)(/C=N/C)[C@@H]1CO1",
      "barrier": 81.1,
      "reaction_energy": 7.2,
      "error": 0.7
    }
  ]
}